Easiest reactions found, calculated (gas phase, electronic energies; products apart; ±0.02 eV)

reaction, reaction energy, barrier (eV)
CC[C@H](C)[C@@H](P)OC>>CCC(C)C=P.CO  0.53  2.08